Isomers, calculated energies in eV (electronic energies, gas phase; best shapes found)

isomer,energy
C=C([O-])Cc1ccc(Cl)cc1,0.00
C=C(O)[CH-]c1ccc(Cl)cc1,0.56 ± 0.03
C=C(O)Cc1c[c-]c(Cl)cc1,1.42 ± 0.03
C=C([CH2-])Oc1ccc(Cl)cc1,1.62 ± 0.03
[CH-]=C(O)Cc1ccc(Cl)cc1,1.85 ± 0.03

---

isomer,energy
CC#C/C=C(/C)[O-],0.00
Cc1[c-]cc(C)o1,0.61 ± 0.02
C=C=[C-]/C=C(/C)O,1.01 ± 0.01
C=C(O)C=C=[C-]C,1.17 ± 0.01

---

isomer,energy
C[C@H]1[C@@H](C#N)CCN1N,0.00
C[C@H]1[C@@H]2CCN1NC2=N,0.05 ± 0.03
C=CN(N)CCC=C=N,1.90 ± 0.03

---

isomer,energy
N#C/C=C(/[O-])CF,0.00
N#C[CH-]/C(O)=C\F,1.13 ± 0.02
C#C/N=C(/[O-])CF,1.52 ± 0.02
N#C/[C-]=C(/O)CF,1.53 ± 0.02
N=C=C=C([O-])CF,1.62 ± 0.02
N#C/C=[C-]/OCF,1.88 ± 0.02
N=C=C/C([O-])=C\F,2.09 ± 0.02